Partners for FCC1=CC1: lowest computed barriers found (electronic energies, gas phase; relative to separate molecules; from a machine-learned potential, ±0.7 kcal/mol)

2-methoxybutadiene: COC1=CC[C@@]2(CF)C[C@H]2C1, barrier 13.7 kcal/mol, ΔE -72.2 kcal/mol
vinyl alcohol: O=CC[C@@H]1C[C@H]1CF, barrier 17.1 kcal/mol, ΔE -58.9 kcal/mol
pyridine: FC[C@@]12C[C@@H]1[C@@H]1C=C[C@H]2N=C1, barrier 19.7 kcal/mol, ΔE -29.1 kcal/mol
acetic acid: CC(=O)OC1(CF)CC1, barrier 23.2 kcal/mol, ΔE -40.2 kcal/mol
phenol: O=C1C=CC=CC1C1(CF)CC1, barrier 23.5 kcal/mol, ΔE -32.3 kcal/mol
formic acid: O=COC1(CF)CC1, barrier 25.6 kcal/mol, ΔE -40.2 kcal/mol